Loss of ammonia: 13 computed examples (electronic energies, gas phase; products apart; closed-shell steps only; from a machine-learned potential)

barrier, reaction energy in kJ/mol
N[C@@]1(O)NC[C@H]1O → N.OC1=NCC1O: 248 ± 2, 67 ± 2
N=C=CPN → N.N#CC=P: 105 ± 1, 27 ± 1
C=C[C@@](C)(F)[C@H](N)NCC → C=CC(C)(F)/C=N/CC.N: 237 ± 3, 49 ± 3
CCC(C)(N)/C=C/O → CC/C(C)=C\C=O.N: 245 ± 2, 13 ± 2
NC1=NC(N)(O)CN=C1 → N.NC1=NC(=O)CN=C1: 173 ± 3, 18 ± 3
CC1=NCCC(C(N)N)=C1 → CC1=NCCC(C=N)=C1.N: 237 ± 3, 51 ± 3
C/C(=C/P)CON → C/C(C=O)=C/P.N: 276 ± 2, -148 ± 2
C[C@@H](N)C(C)(C)[C@H](O)P → C=CC(C)(C)C(O)P.N: 320 ± 3, 78 ± 3
CC(C)(O)C1(N)CCN1 → CC(C)(O)C1=NCC1.N: 249 ± 3, 58 ± 3
CCSCC(N)(O)[SiH3] → CCS/C=C(\O)[SiH3].N: 261 ± 2, 42 ± 2
C[C@@H](N)[C@@H](N)[C@@H](N)Cl → C=C[C@@H](N)[C@@H](N)Cl.N: 309 ± 2, 69 ± 2
C=C1[C@@H](C)CN[C@@H]1N → C=C1C=NCC1C.N: 255 ± 3, 27 ± 2
C/C(F)=C/C(F)C(N)(N)O → C/C(F)=C/C(F)C(N)=O.N: 172 ± 3, -7 ± 3